[R]CC#N with pyrrole (addition): computed barriers against R (gas phase, no zero-point energy; relative to separate molecules; lowest routes found; machine-learned potential, ±0.6 kcal/mol)

R = bromo: N#CCBr.c1cc[nH]c1 → N=C(CBr)C1C=CN=C1

| R | barrier (kcal/mol) | reaction energy (kcal/mol) |
|---|---|---|
| bromo | 47.4 | 6.0 |
| carboxy | 47.6 | 7.9 |
| silyl | 47.7 | 11.1 |
| methyl | 48.0 | 11.7 |
| H | 48.6 | 12.1 |
| hydroxymethyl | 50.0 | 12.1 |